Computed reactions and their energies (electronic energies, gas phase; products apart; machine-learned potential, ±0.5 kcal/mol)

# CC(C)N(CS)CCBr

| product | reaction energy (kcal/mol) | kind |
|---|---|---|
| CC(C)[NH+](C[S-])CCBr | 15.7 | [1,3] hydrogen shift |
| Br.C=CN(CS)C(C)C | 13.9 | loss of hydrogen bromide |
| C=CBr.CC(C)NCS | 19.1 |  |


# C#CC(=O)OSC

| product | reaction energy (kcal/mol) | kind |
|---|---|---|
| C#CC(=O)O.C=S | 6.8 |  |
| CSOC=C=C=O | 9.0 | [1,3] shift of a group |
| C#CC(=O)O[SH+][CH2-] | 30.4 | [1,2] hydrogen shift |
| C=C1C(=O)O[S+]1[CH2-] | 0.2 |  |


# CN1C2=NN21

| product | reaction energy (kcal/mol) | kind |
|---|---|---|
| [C-]#[N+]/N=N/C | -48.5 |  |